Loss of chloromethane, calculated barrier (gas phase, electronic energies; closed-shell steps only; ±0.6 kcal/mol)

(barrier; kcal/mol)
CN=C=CC(C)(O)CCl | CCl.CN=C=CC(C)=O | 86.7
CN1OCCC1Cl | C1=NOCC1.CCl | 76.4
CO[C@](C)(Cl)[C@@]1(O)CN1 | CC(=O)C1(O)CN1.CCl | 73.7
COC(C)(Cl)SC(C)=O | CC(=O)SC(C)=O.CCl | 69.2
COC[S+](C)CCl | C=[S+]COC.CCl | 62.4
CN1CCNC1(F)Cl | CCl.FC1=NCCN1 | 71.1